Substituent effects on [R]CC#N with acetaldehyde enolate (hydrogen transfer between molecules), computed (gas phase, electronic energies; relative to the pair in contact; products in contact; lowest routes found; machine-learned potential, ±3 kJ/mol)

R = trimethylsilyl: C=C[O-].C[Si](C)(C)CC#N → C=CO.C[Si](C)(C)[CH-]C#N

| R | barrier (kJ/mol) | reaction energy (kJ/mol) |
|---|---|---|
| ethynyl | 12 | -8 |
| difluoromethyl | 18 | +2 |
| trifluoromethyl | 4 | -14 |
| propynyl | 17 | 0 |
| bromo | 19 | +15 |
| methylsulfonyl | 3 | -23 |
| chloro | 19 | +17 |
| trimethylsilyl | 40 | +28 |